Loss of carbon monoxide, calculated barrier (gas phase, no zero-point energy; closed-shell steps only)

(barrier; kcal/mol)
- CC#CSC=O → CC=C=S.[C-]#[O+]: 32.3 ± 0.4
- CB(O)OC(=O)CCl → CB(O)OCCl.[C-]#[O+]: 110.7 ± 0.6
- C=C1OC(=O)[SiH2]CC(C)O1 → C=C1O[SiH2]CC(C)O1.[C-]#[O+]: 23.6 ± 0.7
- CN1NCC(=C=O)OC1=O → CN1NCC(=O)C1=O.[C-]#[O+]: 45.3 ± 0.7
- COS(=O)(=O)OCOC(C)=O → COCOS(=O)(=O)OC.[C-]#[O+]: 110.7 ± 0.8
- O=C=C1O[C@]2(F)C[C@H]12 → C=C(F)C=C=O.[C-]#[O+]: 39.6 ± 2.1
- CS[C@]12PC[C@H]1OCC2=O → COC1CP=C1SC.[C-]#[O+]: 78.6 ± 0.7
- CCC(C)OC=O → CCC(C)O.[C-]#[O+]: 72.6 ± 0.3
- C=C(CC=O)/C(=C/NC)CC → C=C(C)/C(=C/NC)CC.[C-]#[O+]: 48.3 ± 0.8
- C/C(=N/C(C)C)C(=O)F → C/C(F)=N/C(C)C.[C-]#[O+]: 57.2 ± 0.6
- CCNC(=O)C=O → CCN[C]O.[C-]#[O+]: 60.8 ± 0.5
- O=C=C(O)F → O=CF.[C-]#[O+]: 54.6 ± 0.4